Computed reactions, easiest found (gas phase, no zero-point energy; relative to separate molecules; ±0.8 kcal/mol)

reaction, reaction energy, barrier (kcal/mol)
CO/C=C\C#N.c1ccoc1 >> CO[C@H]1[C@@H](C#N)[C@H]2C=C[C@@H]1O2  -8.1  24.9
CO/C=C\C#N.c1ccoc1 >> CO/C(=C\C#N)C1C=CCO1  -3.1  52.6
CO/C=C\C#N.c1ccoc1 >> CO[C@H]1C=C=N[C@@H]2OC=C[C@H]12  32.2  55.2
CO/C=C\C#N.c1ccoc1 >> CO[C@H]1C=C=N[C@H]2OC=C[C@H]21  33.5  56.8
N#C/C=C/CC#N.c1ccoc1 >> N#CC[C@H]1C=C=N[C@H]2C=CO[C@@H]12  29.0  39.1
N#C/C=C/CC#N.c1ccoc1 >> N#CC[C@H]1C=C=N[C@@H]2C=CO[C@@H]21  27.9  39.2
N#C/C=C/CC#N.c1ccoc1 >> N#CCC(C=C=N)c1ccco1  -2.0  56.3
N#C/C=C\C(F)F.NN >> N#CCC(NN)C(F)F  -24.4  34.4
N#C/C=C\C(F)F.NN >> N=C=CC(NN)C(F)F  2.5  38.3
N#C/C=C\C(F)F.NN >> N=C(/C=C\C(F)F)NN  -17.0  49.1